Calculated barriers (electronic energies, gas phase; relative to separate molecules; machine-learned potential)

reaction, barrier (kJ/mol)
CC(C)(C)C1C=CCC1.O=[O+][O-]>>CC(C)(C)[C@H]1CC[C@@H]2OOO[C@H]12,9 ± 2
CC(C)(C)C1C=CCC1.O=[O+][O-]>>CC(C)(C)[C@H]1C=C[C@H](OOO)C1,71 ± 9
C1=CCCC1.O=[O+][O-]>>C1C[C@H]2OOO[C@H]2C1,8 ± 7
C1=CCCC1.O=[O+][O-]>>OOOC1CC=CC1,85 ± 11
C[Si](C)(C)C1C=CCC1.O=[O+][O-]>>C[Si](C)(C)[C@H]1CC[C@H]2OOO[C@H]21,12 ± 4
C[Si](C)(C)C1C=CCC1.O=[O+][O-]>>COOO[Si](C)(C)C1C=CCC1,132 ± 9
C[Si](C)(C)C1C=CCC1.O=[O+][O-]>>C[Si](C)(C)C1C=C(OOO)CC1,140 ± 9
Clc1ccc(C2C=CCC2)cc1.O=[O+][O-]>>ClC1=C[C@H]2OOO[C@@]2([C@H]2C=CCC2)C=C1,43 ± 4
Clc1ccc(C2C=CCC2)cc1.O=[O+][O-]>>OOO[C@H]1CC=C[C@@H]1c1ccc(Cl)cc1,89 ± 9